Computed reactions and their energies (gas phase, electronic energies; reactants and products apart; closed-shell steps only; ±3 kJ/mol)

CN1C=NN=CC1

| product | reaction energy (kJ/mol) | kind |
|---|---|---|
| CN1C=C[N-][NH+]=C1 | +114 | hydrogen shift |
| C=C/N=N/C=N/C | +70 | ring opening |
| C=C/N=N/C=N\C | +78 | ring opening |
| CN1[C]NN=CC1 | +66 | [1,2] hydrogen shift |
| CC1CN=CN=N1 | +10 | [1,5] shift of a group |
| C1CN2CC2N=N1 | +98 |  |
| CN1C=NN[C]C1 | +112 | [1,2] hydrogen shift |


CSSNC=S.O=CC1=CCC1

| product | reaction energy (kJ/mol) | kind |
|---|---|---|
| CSS/N=C/SC1(C=O)CCC1 | -81 | addition |
| CSS/N=C\SC(O)C1=CCC1 | -21 | addition |
| CSSN[C@H](S)[C@H]1CC=C1C=O | -34 | addition |
| CSSNCSC1(C=O)C=CC1 | -13 | addition |
| CSSNCSC1CCC1=C=O | -32 | addition |
| CSS/N=C\SC1(C=O)CCC1 | -78 | addition |
| CSS/N=C/S.O=CC1=CCC1 | +39 |  |